Computed activation energies (gas phase, no zero-point energy; closed-shell steps only)

{"reactant": "CC1CC=CC(Cl)(Cl)O1", "reactions_kcal_mol": [{"product": "CC1C=CC=C(Cl)O1.Cl", "barrier": 34.7, "error": 0.7, "type": "loss of hydrogen chloride"}, {"product": "CC(Cl)C/C=C\\C(=O)Cl", "barrier": 58.2, "error": 0.6}, {"product": "C=CC/C=C\\C(O)(Cl)Cl", "barrier": 66.3, "error": 0.6}, {"product": "C/C=C/C=C\\C(O)(Cl)Cl", "barrier": 69.8, "error": 0.6}, {"product": "C/C=C\\C=C/C(O)(Cl)Cl", "barrier": 72.9, "error": 0.6}]}
{"reactant": "CC1(C)OCN=C(C=O)CS1", "reactions_kcal_mol": [{"product": "C=C(C=O)/N=C\\OC(C)(C)S", "barrier": 52.8, "error": 0.8}, {"product": "C=N/C(C=O)=C\\SC(C)(C)O", "barrier": 55.4, "error": 0.8}, {"product": "C=C(C)SC/C(C=O)=N\\CO", "barrier": 65.9, "error": 0.8}, {"product": "CC1CSC/C(C=O)=N\\CO1", "barrier": 94.8, "error": 0.8}]}
{"reactant": "N#CCC1OCNO1", "reactions_kcal_mol": [{"product": "C=[NH+][O-].N#CCC=O", "barrier": 27.1, "error": 0.6, "type": "retro-[3+2] cycloaddition"}, {"product": "N#C/C=C/OCNO", "barrier": 60.7, "error": 0.6}, {"product": "N=C1CC2OCN1O2", "barrier": 73.8, "error": 0.6}, {"product": "N=C=CC1OCNO1", "barrier": 92.4, "error": 0.6}, {"product": "N#CC1CONCO1", "barrier": 95.4, "error": 0.6}]}
{"reactant": "C=CCC(C)(Br)OC=O", "reactions_kcal_mol": [{"product": "C=CCC(=C)Br.O=CO", "barrier": 51.7, "error": 0.6, "type": "loss of formic acid"}, {"product": "C=CCC=O.CC(=O)Br", "barrier": 60.2, "error": 0.6}, {"product": "C=C(Br)OC=O.C=CC", "barrier": 67.1, "error": 0.6, "type": "loss of propene"}]}
{"reactant": "C=C1CCC(N)=NC1", "reactions_kcal_mol": [{"product": "C=C1CCC(=N)NC1", "barrier": 45.5, "error": 0.6, "type": "[1,3] hydrogen shift"}, {"product": "NC1=N[C@H]2C[C@H]2CC1", "barrier": 70.4, "error": 2.1}, {"product": "C=C1CC=C([NH3+])[N-]C1", "barrier": 76.8, "error": 0.6, "type": "[1,3] hydrogen shift"}, {"product": "CC12CC=C(N)N1C2", "barrier": 77.7, "error": 0.6}, {"product": "C=C=C.C=NC(=C)N", "barrier": 85.4, "error": 0.6, "type": "retro-[4+2] cycloaddition"}, {"product": "C=C(CC)CN=C=N", "barrier": 97.6, "error": 0.6}]}
{"reactant": "Cc1ccc(C(Cl)CO)cc1", "reactions_kcal_mol": [{"product": "C=O.CC1=CC/C(=C/Cl)C=C1", "barrier": 63.3, "error": 0.8, "type": "loss of formaldehyde"}, {"product": "C=C(Cl)c1ccc(C)cc1.O", "barrier": 74.3, "error": 0.8, "type": "loss of water"}, {"product": "CC1=CC=C2[C@@H](C1)OC[C@H]2Cl", "barrier": 85.0, "error": 0.8}, {"product": "CC1=C[C@H]2OC[C@@H](Cl)[C@@H]2C=C1", "barrier": 87.6, "error": 0.8}, {"product": "CC1=C[C@H]2OC[C@H](Cl)[C@@H]2C=C1", "barrier": 87.9, "error": 0.8}, {"product": "C=O.Cc1ccc(CCl)cc1", "barrier": 99.4, "error": 2.1, "type": "loss of formaldehyde"}]}
{"reactant": "CN1C=C=CC(=O)O1", "reactions_kcal_mol": [{"product": "C#C/C=N\\C.O=C=O", "barrier": 13.0, "error": 0.6, "type": "retro-[4+2] cycloaddition"}, {"product": "C#CC=C=O.CN=O", "barrier": 37.0, "error": 0.6, "type": "retro-[4+2] cycloaddition"}]}
{"reactant": "NCC1=CC(=O)C=CC1([O-])O", "reactions_kcal_mol": [{"product": "NCC1(O)C=C([O-])C=CC1=O", "barrier": 16.6, "error": 0.8, "type": "[1,2] shift of a group"}, {"product": "NCC1=CC(=O)C=C=C1[O-].O", "barrier": 32.8, "error": 0.8, "type": "loss of water"}, {"product": "N/C=C1/C=C([O-])C=CC1=O.O", "barrier": 33.6, "error": 0.8, "type": "loss of water"}]}
{"reactant": "C[Si](C)(C)C([O-])CC#N", "reactions_kcal_mol": [{"product": "CC(=O)[Si](C)(C)C.[C-]#N", "barrier": 50.1, "error": 0.6, "type": "loss of cyanide"}, {"product": "C.C[Si](C)=C([O-])CC#N", "barrier": 84.6, "error": 0.7, "type": "loss of methane"}, {"product": "C[Si](C)(C)C([O-])C=C=N", "barrier": 96.5, "error": 0.6}]}
{"reactant": "CS[C@H]1BN(C)[C@@H](N)O1", "reactions_kcal_mol": [{"product": "CSC(O)BN(C)C=N", "barrier": 58.8, "error": 0.6}, {"product": "CSC1[BH2-][N+](C)=C(N)O1", "barrier": 60.3, "error": 0.7, "type": "hydrogen shift"}, {"product": "C=S.CN1BCOC1N", "barrier": 66.0, "error": 0.6}]}
{"reactant": "CC1=C(CC2N=CN2)C1", "reactions_kcal_mol": [{"product": "CC1=C(C/C=N/C=N)C1", "barrier": 23.6, "error": 0.6, "type": "ring opening"}, {"product": "CC1=C(C/C=N\\C=N)C1", "barrier": 28.1, "error": 0.6, "type": "ring opening"}, {"product": "C#N.CC1=C(CC=N)C1", "barrier": 50.3, "error": 2.1, "type": "retro-[2+2] cycloaddition"}, {"product": "C=C1C[C@]12C[C@@H]1N[C@H]2N1", "barrier": 57.6, "error": 0.7}]}
{"reactant": "C[C@H](F)[C@@]1(C)NC[C@H]1C", "reactions_kcal_mol": [{"product": "C=C[C@@]1(C)NC[C@H]1C.F", "barrier": 63.4, "error": 0.6, "type": "loss of hydrogen fluoride"}, {"product": "C[C@H]1[C@H](C)CN[C@]1(C)F", "barrier": 70.7, "error": 0.6}, {"product": "C.C[C@H](F)C1=NC[C@H]1C", "barrier": 87.7, "error": 2.1, "type": "loss of methane"}, {"product": "CC1=NCC1C.CCF", "barrier": 105.6, "error": 0.6}]}